Partners for C#CP(C)C: lowest computed barriers found (gas phase, no zero-point energy; relative to separate molecules; ±2 kJ/mol)

| partner | products | barrier (kJ/mol) | reaction energy (kJ/mol) |
|---|---|---|---|
| vinyl alcohol | CP(C)/C=C/CC=O | 102 | -172 |
| phosphaethene | C=P/C=C/P(C)C | 110 | -170 |
| hydrogen chloride | C=C=P(C)(C)Cl | 133 | -50 |
| imidazole | CP(C)C1=C[C@H]2C=N[C@@H]1N2 | 118 | -21 |
| diazomethane | CP(C)C1=CCN=N1 | 53 | -217 |
| methylborane | C=C(BC)P(C)C | -11 | -195 |
| acetic acid | CC(=O)O/C=C/P(C)C | 124 | -104 |
| furan | CP(C)C1=C[C@H]2C=C[C@@H]1O2 | 108 | -47 |
| 1-methoxybutadiene | COC1C=CCC=C1P(C)C | 90 | -215 |
| formaldehyde oxide | CP(C)C1=CCOO1 | -1 | -320 |
| hydroxyborane | C=C(BO)P(C)C | 63 | -193 |
| nitrone | CN1CC=C(P(C)C)O1 | 47 | -185 |
| water | CP(C)/C=C/O | 221 | -112 |
| methanol | CO/C=C/P(C)C | 193 | -133 |